Loss of hydrogen sulfide, calculated (gas phase, no zero-point energy; products apart; closed-shell steps only; machine-learned potential)

(reaction energy, barrier; kJ/mol)
CC(C)C(C)(C)C(C)S | C=CC(C)(C)C(C)C.S | 80 ± 3 | 279 ± 3
C[C@H](S)[C@@H](N)Cl | C/C=C(/N)Cl.S | 98 ± 2 | 326 ± 2
CC1CC(CS)=N1 | C=C1CC(C)=N1.S | 82 ± 2 | 276 ± 9
C/C=C(\N)CC1(S)CN1 | CCC(=N)CC1=NC1.S | 102 ± 3 | 200 ± 3
CCC(C)(C)C(F)(S)C(C)C | CCC(C)(C)C(F)=C(C)C.S | 75 ± 3 | 279 ± 3
COC(=O)CC(C)(O)S | COC(=O)CC(C)=O.S | 49 ± 3 | 208 ± 3